[R]CC=C=O with furan (addition): calculated barriers against R (gas phase, no zero-point energy; relative to separate molecules; lowest routes found; machine-learned potential)

R = amino: NCC=C=O.c1ccoc1 → NCC(=C=O)C1C=CCO1

| R | barrier (kJ/mol) | reaction energy (kJ/mol) |
|---|---|---|
| chloromethyl | 214 ± 3 | -20 ± 3 |
| H | 219 ± 2 | -18 ± 2 |
| amino | 220 ± 3 | -18 ± 3 |
| fluoromethyl | 223 ± 3 | -16 ± 3 |
| 2-oxopropyl | 224 ± 2 | -16 ± 2 |